Isomers by computed energy, kcal/mol (gas phase, electronic energies; best shapes found)

isomer,energy
C/C(=C/OC=O)OC=O,0
C=C1OCOC1OC=O,9 ± 1
C=C(C=O)OCOC=O,15 ± 1
O=COCC1=COCO1,17 ± 1

isomer,energy
C/C(F)=C/CSC(=O)O,0
C/C(F)=C\CSC(=O)O,1 ± 1
C=C(F)C(CS)C(=O)O,6 ± 1
C=C(F)C1CSC1(O)O,26 ± 1

isomer,energy
O=CC#CCC1CC=N1,0
O=C=C=CCC1CC=N1,0
O=C=C=C1CC2CCN12,3 ± 1

isomer,energy
C#C/C(C=O)=C(/O)C=O,0
C#C/C(=C/O)C(=O)C=O,1 ± 1
C=C=C(C=O)C(=O)C=O,2 ± 1
C#CC(=C=O)/C(O)=C/O,16 ± 1
O=CC1=C=COC=C1O,21 ± 1
C#C/C(=C/O)C(O)=C=O,26 ± 1
O=CC1(O)C2=COC=C21,40 ± 1

isomer,energy
C=CC1C/C1=C\N(C)C,0
C/C=C\CC#CN(C)C,1 ± 1
C/C=C1\C\C1=C\N(C)C,4 ± 1
C/C=C\C=C/[C]N(C)C,8 ± 1
C=C[C@H]1C[C@@H]1[C]N(C)C,19 ± 1

isomer,energy
O=NCOC(=O)CCO,0
COC(=O)CCON=O,3 ± 1
CO/C(O)=C/CON=O,28 ± 1
CO/C(=C/CO)ON=O,36 ± 1

isomer,energy
C#C[C@@H](C(Br)Br)P(F)[C@@H](C)N,0
C[C@@H](N)P1/C(=C/F)[C@@H]1C(Br)Br,15 ± 1
C#CP([C@@H](C)N)[C@H](F)C(Br)Br,22 ± 1

isomer,energy
C/C=C/CCC#N,0
CC1C=CCC1=N,1 ± 1
C=C[C@H]1C[C@@H]1C=N,26 ± 1
C/C=C/CC=C=N,28 ± 1
C[C@H]1C(=N)[C@@H]2C[C@H]12,28 ± 1

isomer,energy
CC(C)C1(C)CSCO1,0
C/C(=C\SCO)C(C)C,11 ± 1
CC(C)=C(C)CSCO,12 ± 1
C=C(CSCO)C(C)C,12 ± 1
C=C(OCSC)C(C)C,18 ± 1

isomer,energy
O=C1[C@@H](CO)N[C@H]1N=S,0
O=C1[C@H]2CON(S)[C@@H]1N2,20 ± 2
N=CCON(S)C=C=O,33 ± 2
[O-]C1=C[NH2+]C1CON=S,49 ± 2